Loss of formaldehyde, calculated reaction energy (gas phase, electronic energies; products apart; closed-shell steps only; machine-learned potential)

reaction energy in kcal/mol
NCC#CC(N)CO | C=O.NCC#CCN | 23.2 ± 0.6
NCC#CC(N)CO | C=O.NC=C=CCN | 21.8 ± 0.6
C=C(CCCC)NCO | C=O.CCCCC(C)=N | 14.6 ± 0.6
C=CC(C)(CO)SCN | C/C=C(\C)SCN.C=O | 19.0 ± 0.6
CN(O)C1(OF)CO1 | C=O.CN(O)C(=O)F | -97.9 ± 0.6
CNC(=O)/C(C)=C/OCO | C=O.CNC(=O)/C(C)=C/O | 15.8 ± 0.7
CNN(C)COC(C#N)ON | C=O.CNN(C)C(C#N)ON | 13.2 ± 0.8
NOCC(Br)CO | C=O.NOCCBr | 21.7 ± 0.5
COC(=O)C(=C=O)OC | C=O.COC(O)=C=C=O | 26.5 ± 0.4
C=C(Cl)C(C)(CCC)OC | C=O.CCC/C(C)=C(/C)Cl | 7.6 ± 0.7